Calculated start, saddle point and product (gas phase, electronic energies; ±3 kJ/mol)

[O-]O/C=C1/C=CC=[S+]1 → c1csc(C2OO2)c1 (ring closure (ring of 3))

Reactant (Å):
C -0.3 -1.6 0.7
O -1.1 -1.7 1.7
O -1.3 -3.0 2.1
C -0.1 -0.3 0.2
C 0.7 0.0 -0.9
C 0.8 1.4 -1.2
C 0.1 2.1 -0.3
S -0.7 1.2 0.9
H 0.1 -2.5 0.2
H 1.2 -0.7 -1.5
H 1.4 1.9 -2.0
H -0.1 3.2 -0.2

Transition state (Å), 62 kJ/mol above it:
C -0.5 -1.6 0.6
O -1.5 -1.7 1.5
O -0.7 -2.7 2.2
C -0.2 -0.3 0.1
C 0.7 -0.0 -0.9
C 0.8 1.4 -1.1
C 0.1 2.1 -0.2
S -0.7 1.1 0.9
H -0.1 -2.5 0.1
H 1.2 -0.8 -1.5
H 1.4 1.8 -1.9
H 0.0 3.2 -0.1

Product (Å), at -88 kJ/mol:
C -0.5 -1.7 0.7
O -1.8 -1.9 1.2
O -0.5 -1.9 2.1
C -0.1 -0.4 0.2
C 0.7 -0.1 -0.9
C 0.8 1.3 -1.1
C 0.2 2.1 -0.1
S -0.6 1.1 1.0
H -0.1 -2.5 0.1
H 1.1 -0.8 -1.5
H 1.4 1.7 -1.9
H 0.2 3.1 -0.0

Changing bonds at start, saddle and product (Å; atoms numbered as listed): C1–O3 2.24, 2.01, 1.39


CC[C@]1(C)CC=N[C@@H](S)C1=O → CC[C@]1(C)CC=[NH+][C@@H]([S-])C1=O ([1,3] hydrogen shift)

Reactant (Å):
C 0.5 -1.9 2.0
C -0.6 -1.3 1.2
C -0.1 -0.3 0.1
C 0.9 -0.9 -0.9
C 0.5 0.9 0.8
C 0.7 2.1 -0.1
N 0.1 2.4 -1.1
C -1.1 1.5 -1.4
S -1.0 1.1 -3.2
C -1.3 0.2 -0.6
O -2.4 -0.3 -0.7
H 1.0 -1.1 2.6
H 0.1 -2.6 2.7
H 1.3 -2.4 1.5
H -1.1 -2.1 0.6
H -1.4 -0.9 1.8
H 1.8 -1.2 -0.3
H 0.4 -1.7 -1.4
H 1.2 -0.1 -1.6
H -0.1 1.3 1.7
H 1.5 0.7 1.3
H 1.6 2.8 0.1
H -2.0 2.1 -1.3
H -0.4 2.2 -3.6

Transition state (Å), 123 kJ/mol above it:
C 0.6 -1.8 2.0
C -0.6 -1.3 1.2
C -0.1 -0.3 0.1
C 0.8 -0.9 -0.9
C 0.5 0.9 0.7
C 0.8 2.0 -0.3
N -0.1 2.3 -1.2
C -1.3 1.5 -1.5
S -0.9 1.2 -3.2
C -1.4 0.2 -0.6
O -2.4 -0.4 -0.6
H 1.1 -1.0 2.6
H 0.2 -2.5 2.8
H 1.3 -2.4 1.4
H -1.1 -2.1 0.7
H -1.3 -0.8 1.8
H 1.7 -1.2 -0.4
H 0.4 -1.8 -1.3
H 1.0 -0.3 -1.7
H -0.1 1.3 1.5
H 1.5 0.7 1.2
H 1.7 2.6 -0.3
H -2.2 2.1 -1.3
H 0.1 2.4 -2.4

Product (Å), at 80 kJ/mol:
C 0.6 -1.9 2.0
C -0.6 -1.3 1.2
C -0.1 -0.3 0.1
C 0.8 -1.0 -0.9
C 0.6 0.9 0.7
C 0.8 2.0 -0.3
N -0.1 2.3 -1.2
C -1.2 1.4 -1.5
S -0.9 1.0 -3.2
C -1.4 0.2 -0.6
O -2.5 -0.2 -0.4
H 1.1 -1.1 2.6
H 0.2 -2.6 2.7
H 1.3 -2.4 1.4
H -1.1 -2.1 0.7
H -1.3 -0.8 1.8
H 1.7 -1.2 -0.5
H 0.3 -1.8 -1.4
H 1.0 -0.3 -1.8
H -0.0 1.3 1.5
H 1.5 0.6 1.1
H 1.7 2.6 -0.2
H -2.1 2.1 -1.4
H 0.1 2.9 -1.9

Bond lengths, start to saddle to product (Å; atoms in order): S9–H24 1.34, 1.73, 2.60; N7–H24 2.50, 1.24, 1.02